Lowest calculated barriers found (gas phase, no zero-point energy; reactants and products apart; closed-shell steps only)

reaction, barrier, reaction energy (kJ/mol)
C#CC=S.OC1(CCl)C=C1 -> O[C@@]1(CCl)C[C@H]1C=C=C=S | 104 ± 3 | -228 ± 3
C#CC=S.OC1(CCl)C=C1 -> C#CC(S)OC1(CCl)C=C1 | 133 ± 3 | -43 ± 3
C#CC=S.OC1(CCl)C=C1 -> SC=C=COC1(CCl)C=C1 | 136 ± 3 | -69 ± 3
C=C(Cl)C(C)Cl.O=C/C=C\CF -> C[C@@H](Cl)[C@]1(Cl)C[C@@H](CF)C=CO1 | 104 ± 4 | -139 ± 4
C=C(Cl)C(C)Cl.O=C/C=C\CF -> C[C@@H](Cl)[C@@]1(Cl)COC=C[C@@H]1CF | 135 ± 4 | -119 ± 4
C=C(Cl)C(C)Cl.O=C/C=C\CF -> C[C@@H](Cl)[C@@]1(Cl)COC=C[C@H]1CF | 145 ± 4 | -120 ± 4
NC(=O)C1(N)CC1=C=C=O -> C=C(C#C[O-])C(=[NH2+])C(N)=O | 59 ± 3 | -8 ± 3
NC(=O)C1(N)CC1=C=C=O -> N=C=O.NC1=C(C=C=O)C1 | 193 ± 3 | 60 ± 3
NC(=O)C1(N)CC1=C=C=O -> N=C(O)C1(N)CC1=C=C=O | 203 ± 3 | 58 ± 3
C#C/C(C)=C(\S)N1C=NOC1 -> C=C=C(C)C(=S)N1C=NOC1 | 120 ± 3 | -67 ± 3
C=C(CC)CC(=O)O -> C=C(C)CC.O=C=O | 169 ± 1 | -25 ± 1
C=C(CC)CC(=O)O -> CC=C1CC(O)(O)C1 | 311 ± 1 | 119 ± 1
C=C(CC)CC(=O)O -> C=C(C=C=O)CC.O | 319 ± 1 | 140 ± 1
C=C(CC)CC(=O)O -> CCC1COC(=O)C1 | 325 ± 1 | -27 ± 1
C=C(CC)CC(=O)O -> C=C1CCC(O)(O)C1 | 357 ± 2 | 37 ± 1
C=C(CC)CC(=O)O -> CCC1=CC(O)OC1 | 361 ± 1 | 76 ± 1
C=C(CC)CC(=O)O -> C/C=C1\COC(O)C1 | 392 ± 8 | 77 ± 1
CCC(C)(C)C(C)N=S -> C/C=N/S.CC=C(C)C | 144 ± 9 | 23 ± 9
CCC(C)(C)C(C)N=S -> C/C=N\S.CC=C(C)C | 151 ± 9 | 25 ± 9
CCC(C)(C)C(C)N=S -> CCC(C)(C)/C(C)=N/S | 234 ± 9 | -87 ± 9
C=C1N=N1.S/C=N/CCCl -> C=C1NN1.S=C=NCCCl | 121 ± 3 | -80 ± 3
C[C@]1(Cl)[C@H](B(O)[SiH3])[C@@H]1N -> C/C(=C\B(O)[SiH3])C(N)Cl | 163 ± 3 | -46 ± 3
C#CC(C)(C)CSC -> C#CCC(C)(C)SC | 389 ± 2 | -7 ± 2
C#CC(C)(C)CSC -> C#C.CSC=C(C)C | 416 ± 2 | 100 ± 2
C#CC(C)(C)CSC -> C=C1CC1(C)CSC | 428 ± 3 | 15 ± 2
C#CC(C)(C)CSC -> C#CCC(C)CSC | 496 ± 2 | 1 ± 2
CCCC(F)(CC)OC -> C/C=C(\CCC)OC.F | 210 ± 3 | 82 ± 3
CCCC(F)(CC)OC -> C/C=C(\F)CCC.CO | 316 ± 3 | 102 ± 3
CCCC(F)(CC)OC -> C.CCCC(C)C(=O)F | 381 ± 3 | -38 ± 3
CCCC(F)(CC)OC -> C=O.CCCC(F)CC | 405 ± 9 | 79 ± 3
C=C(N=O)/C(=C\C)CS -> C/C=C1/CSC/C1=N\O | 130 ± 3 | -145 ± 3
C=C(N=O)/C(=C\C)CS -> C=C/C(CS)=C(\C)N=O | 146 ± 3 | -25 ± 3
C=C(N=O)/C(=C\C)CS -> C=C(N=O)C1(CC)CS1 | 231 ± 9 | -7 ± 3
C=C(N=O)/C(=C\C)CS -> C=CC(=C)C(=C)N=O.S | 289 ± 3 | 82 ± 3
COC(Br)ON.ClC1OCOO1 -> C=O.COC(Br)ON.O=C(O)Cl | 148 ± 4 | -250 ± 4